Calculated barriers (electronic energies, gas phase; relative to separate molecules; closed-shell steps only; from a machine-learned potential)

# CCC/C(C)=C(/Cl)Br
  C=C.C=C(C)C(Cl)Br   barrier 252 ± 2 kJ/mol
  C/C(=C\Cl)CCCBr   barrier 325 ± 2 kJ/mol
  CCC/C(Br)=C(\C)Cl   barrier 393 ± 3 kJ/mol

# NC=C=NCC=O
  C=COC(N)C#N   barrier 87 ± 2 kJ/mol
  NCC#[N+]/C=C\[O-]   barrier 228 ± 2 kJ/mol

# CCC(=N)[C@H](Cl)C[C@H](O)CC
  CC/C=C/C(Cl)C(=N)CC.O   barrier 292 ± 3 kJ/mol
  C/C=C/CC(Cl)C(=N)CC.O   barrier 305 ± 3 kJ/mol
  CCC(=N)C(C)Cl.CCC=O   barrier 376 ± 3 kJ/mol
  CC.CC[C@@H](O)C[C@@H](Cl)C#N   barrier 450 ± 9 kJ/mol

# C1NC2NCN2O1
  C=NOCNC=N   barrier 164 ± 2 kJ/mol
  C1=NOCN1.C=N   barrier 230 ± 2 kJ/mol
  NCN1C=NCO1   barrier 234 ± 2 kJ/mol
  OCNC1N=CN1   barrier 261 ± 2 kJ/mol
  C=NC1NCN1O   barrier 287 ± 2 kJ/mol

# NCC1COC1=O
  C=CCN.O=C=O   barrier 175 ± 2 kJ/mol
  O=C1NCC1CO   barrier 227 ± 2 kJ/mol
  [NH3+]CC1=C([O-])OC1   barrier 248 ± 2 kJ/mol
  C=N.OC1=CCO1   barrier 251 ± 2 kJ/mol
  C=O.NCC=C=O   barrier 253 ± 2 kJ/mol
  O[C@]12NC[C@H]1CO2   barrier 281 ± 2 kJ/mol
  NCC(=C=O)CO   barrier 349 ± 2 kJ/mol
  NCC1=C(O)OC1   barrier 393 ± 2 kJ/mol
  C=N.O=C1CCO1   barrier 438 ± 2 kJ/mol

# CC1COC1=O
  C=CC.O=C=O   barrier 179 ± 1 kJ/mol
  C=O.CC=C=O   barrier 247 ± 1 kJ/mol
  CC(=C=O)CO   barrier 342 ± 1 kJ/mol
  CC1CO1.[C-]#[O+]   barrier 375 ± 1 kJ/mol
  CC1=C(O)OC1   barrier 388 ± 1 kJ/mol

# C[B-]1([NH+]2C=C2SC=N)COC1=S
  CB(COC=S)N1C=C1SC=N   barrier 231 ± 4 kJ/mol

# N=COC(N)CCl
  N=CCCl.NC=O   barrier 160 ± 2 kJ/mol
  C#N.N.O=CCCl   barrier 175 ± 2 kJ/mol
  N/C=C\Cl.NC=O   barrier 193 ± 2 kJ/mol
  N=CCCl.N=CO   barrier 203 ± 2 kJ/mol
  C=C(N)OC=N.Cl   barrier 311 ± 2 kJ/mol
  CCl.N=COC=N   barrier 377 ± 9 kJ/mol
  N#COC(N)CCl.[H][H]   barrier 462 ± 2 kJ/mol

# C/C=C(\CN)C(C)=C=N
  C=C/C(CN)=C(/C)[C]N   barrier 263 ± 3 kJ/mol
  CC/C(CN)=C1\CC1=N   barrier 300 ± 3 kJ/mol

# COCC(C)(C)C(C)C
  C=O.CC(C)C(C)(C)C   barrier 373 ± 2 kJ/mol
  CCC.COC=C(C)C   barrier 477 ± 2 kJ/mol

# CC1=C(C([SiH3])=C=O)OC1
  C=C(C)C(=O)C([SiH3])=C=O   barrier 106 ± 3 kJ/mol
  CC12COC1=C([SiH3])C2=O   barrier 163 ± 3 kJ/mol
  CC1=C=C([SiH3])C(=O)OC1   barrier 262 ± 3 kJ/mol

# CP(C)CS.O=c1oscc1O
  CP(C)CSC1(O)OSC=C1O   barrier 152 ± 4 kJ/mol
  CP(C)CS[C@H]1SOC(=O)[C@@H]1O   barrier 235 ± 4 kJ/mol
  CP(CS)CC1(O)OSC=C1O   barrier 347 ± 4 kJ/mol
  CP(CS)OC1(C)OSC=C1O   barrier 368 ± 4 kJ/mol